Computed reactions, easiest found (gas phase, electronic energies; products apart; from a machine-learned potential)

# C=C(CCC)N(C)CCS
1. CCCC1(C)SCCN1C; ΔE = -15.1 ± 0.7 kcal/mol; activation energy 34.9 ± 0.7 kcal/mol
2. C=CS.CCC/C(C)=N/C; ΔE = 15.3 ± 0.7 kcal/mol; activation energy 61.6 ± 0.7 kcal/mol
3. CCCC1CSCCN1C; ΔE = -13.9 ± 0.7 kcal/mol; activation energy 68.2 ± 2.1 kcal/mol
4. C=C(CCC)NC.C=CS; ΔE = 18.1 ± 0.7 kcal/mol; activation energy 71.3 ± 0.7 kcal/mol
5. C=CN(C)C(=C)CCC.S; ΔE = 16.7 ± 0.7 kcal/mol; activation energy 74.1 ± 0.8 kcal/mol


# CC1CC(/C(O)=N/N(C)P)=N1
1. C=C(/N=C/C)/C(O)=N/N(C)P; ΔE = -4.8 ± 0.8 kcal/mol; activation energy 34.6 ± 0.8 kcal/mol
2. C=CC.CN(P)/N=C(\O)C#N; ΔE = 8.9 ± 0.8 kcal/mol; activation energy 56.2 ± 2.1 kcal/mol
3. C=NP.CC1CC(C(=N)O)=N1; ΔE = 0.9 ± 0.8 kcal/mol; activation energy 69.8 ± 0.8 kcal/mol
4. CC(C)[N+]#C/C([O-])=N/N(C)P; ΔE = 19.3 ± 0.8 kcal/mol; activation energy 72.9 ± 0.8 kcal/mol